Lowest calculated barriers found (gas phase, electronic energies; relative to separate molecules; products apart, ions in contact; closed-shell steps only)

**CCOC1=C(C)C1**
* C=C.CC1CC1=O, ΔE = -0.8 ± 0.3 kcal/mol; barrier 46.9 ± 0.3 kcal/mol
* CC.CC1=CC1=O, ΔE = -5.5 ± 0.3 kcal/mol; barrier 61.9 ± 2.0 kcal/mol
* C=C=C(C)OCC, ΔE = -19.5 ± 0.3 kcal/mol; barrier 64.2 ± 0.3 kcal/mol
* C/C=[O+]/[C-]1CC1C, ΔE = 35.4 ± 2.0 kcal/mol; barrier 64.4 ± 0.3 kcal/mol
* CCC1(C)CC1=O, ΔE = -29.2 ± 0.3 kcal/mol; barrier 71.0 ± 0.3 kcal/mol

**N#CC1CC1.[PH2]#[N+]/C=C/[S-]**
* N=C([PH]#[N+]/C=C/[S-])C1CC1, ΔE = -8.7 ± 0.7 kcal/mol; barrier 45.6 ± 0.7 kcal/mol
* [S-]/C=C/N=[PH]=[N+]=CC1CC1, ΔE = -14.3 ± 0.7 kcal/mol; barrier 61.3 ± 0.7 kcal/mol

**C=C/C(C#CC)=C\NC**
* CC#CC(=C/C)/C=N/C, ΔE = -1.6 ± 0.6 kcal/mol; barrier 28.9 ± 0.6 kcal/mol
* CC#C/C(C=N)=C/CC, ΔE = -5.1 ± 0.6 kcal/mol; barrier 65.4 ± 0.7 kcal/mol

**CO/C(S)=C(\C)CS**
* C=C(C)C(=S)OC.S, ΔE = 2.5 ± 0.6 kcal/mol; barrier 25.5 ± 0.6 kcal/mol
* CC(=C=S)CS.CO, ΔE = 18.9 ± 0.6 kcal/mol; barrier 36.9 ± 0.6 kcal/mol

**C#CC(=C)OC.O=CC=C=S**
* C#C/C(C/C([S-])=C/C=O)=[O+]\C, ΔE = 6.5 ± 2.2 kcal/mol; barrier 9.8 ± 0.8 kcal/mol
* C#CC1(OC)CC(=S)C=CO1, ΔE = -35.3 ± 0.8 kcal/mol; barrier 18.6 ± 0.8 kcal/mol
* COC1=C=COC(C=C=S)C1, ΔE = -5.0 ± 0.8 kcal/mol; barrier 29.7 ± 0.8 kcal/mol
* C=C(OC)C(=C)SC#CC=O, ΔE = -20.0 ± 0.8 kcal/mol; barrier 34.2 ± 0.8 kcal/mol
* C#CC(CSC#CC=O)OC, ΔE = 0.0 ± 0.8 kcal/mol; barrier 38.2 ± 0.8 kcal/mol
* C=C=C(CC(=O)C=C=S)OC, ΔE = -28.1 ± 0.8 kcal/mol; barrier 46.5 ± 0.8 kcal/mol

**CC1(C=O)CCCCO1**
* C=C(C=O)CCCCO, ΔE = 13.1 ± 0.4 kcal/mol; barrier 71.0 ± 0.4 kcal/mol
* CC1(CCCC=O)CO1, ΔE = 22.4 ± 0.4 kcal/mol; barrier 75.7 ± 0.4 kcal/mol
* C=CCCC(C)(O)C=O, ΔE = 11.6 ± 0.4 kcal/mol; barrier 86.4 ± 0.4 kcal/mol
* C=C1CCCCO1.C=O, ΔE = 31.5 ± 0.4 kcal/mol; barrier 87.6 ± 0.4 kcal/mol
* C[C@]12CCC[C@H](O1)[C@@H]2O, ΔE = 11.4 ± 0.4 kcal/mol; barrier 101.8 ± 0.4 kcal/mol
* C[C@H]1CC[C@H](C=O)CO1, ΔE = 0.7 ± 0.4 kcal/mol; barrier 109.2 ± 0.4 kcal/mol

**CC([SiH3])=C=[O+]C(C)(C)C**
* CC1=C([OH+]C(C)(C)C)[SiH2]1, ΔE = 19.5 ± 0.6 kcal/mol; barrier 73.5 ± 0.7 kcal/mol
* C.CC(C)(C)[O+]=C=C=[SiH2], ΔE = 21.8 ± 0.6 kcal/mol; barrier 83.5 ± 0.6 kcal/mol
* CC(C)(C)[OH+]C1=C([SiH3])C1, ΔE = 43.6 ± 0.6 kcal/mol; barrier 84.6 ± 0.7 kcal/mol

**CCOC1COCN=C1N**
* CCOC1COCNC1=N, ΔE = 4.7 ± 0.7 kcal/mol; barrier 51.0 ± 0.7 kcal/mol
* C=N/C(N)=C/OCC.C=O, ΔE = 41.2 ± 0.7 kcal/mol; barrier 51.9 ± 0.7 kcal/mol
* CC=O.NC1=CCOCN1, ΔE = 13.4 ± 0.7 kcal/mol; barrier 62.4 ± 0.7 kcal/mol
* C=N[C@H](N)[C@H](C=O)OCC, ΔE = 18.1 ± 0.7 kcal/mol; barrier 72.3 ± 0.7 kcal/mol
* CCO.NC1=NCOC=C1, ΔE = 10.4 ± 0.7 kcal/mol; barrier 77.0 ± 0.7 kcal/mol
* CC[OH+][CH-]COCN=C=N, ΔE = 92.5 ± 0.7 kcal/mol; barrier 94.5 ± 0.7 kcal/mol

**C/C(O)=C(\C)F.C[C@H]1CO[C@@H]1P**
* C/C(F)=C(\C)O[PH3]C1OCC1C, ΔE = 12.4 ± 0.8 kcal/mol; barrier 42.0 ± 0.8 kcal/mol

**C[BH-](S)/C(N)=[S+]\CN=C=C=O**
* C[BH-]1SC1([NH3+])SCN=C=C=O, ΔE = 16.0 ± 0.8 kcal/mol; barrier 36.9 ± 0.8 kcal/mol

**CC1=NC(OC=N)CNC1**
* C=C(C)/N=C/OC=N.C=N, ΔE = 35.8 ± 0.7 kcal/mol; barrier 62.6 ± 0.7 kcal/mol
* C#N.CC1=NC(O)CNC1, ΔE = 10.7 ± 0.7 kcal/mol; barrier 64.6 ± 0.7 kcal/mol
* CC1=NC2CN2C1.NC=O, ΔE = 13.2 ± 0.7 kcal/mol; barrier 65.0 ± 0.7 kcal/mol
* C=C1CNCC(OC=N)N1, ΔE = 2.5 ± 0.7 kcal/mol; barrier 72.1 ± 0.7 kcal/mol
* C=NC/C(C)=N\COC=N, ΔE = 22.0 ± 0.7 kcal/mol; barrier 79.5 ± 2.1 kcal/mol

**C[C@]1(S)CCCC[C@H]1F**
* C[C@]12CCCC[C@H]1S2.F, ΔE = 12.4 ± 0.6 kcal/mol; barrier 55.2 ± 0.6 kcal/mol
* CC1(S)C=CCCC1.F, ΔE = 14.6 ± 0.6 kcal/mol; barrier 70.0 ± 0.6 kcal/mol
* CC(=S)CCCCCF, ΔE = 21.7 ± 0.6 kcal/mol; barrier 81.4 ± 0.6 kcal/mol
* C.FC1CCCCC1=S, ΔE = 19.8 ± 0.6 kcal/mol; barrier 88.5 ± 2.1 kcal/mol